Calculated reactions, lowest barriers found (gas phase, no zero-point energy; reactants and products apart; closed-shell steps only)

product, reaction energy, barrier (kcal/mol)

**C=C(S)C(=O)N(C)O**
CN(O)C1(O)CC1=S	41 ± 1	49 ± 1
CC(=[SH+])C(=O)N(C)[O-]	23 ± 2	52 ± 2
CN(O)/C(O)=C1\CS1	29 ± 1	53 ± 2
C=NO.CC(S)=C=O	26 ± 1	66 ± 1
C=NC(=O)C(=C)S.O	-15 ± 1	67 ± 1

**N=C1/C(=C\O)C=CCN1O**
NC1=C(C=O)C=CCN1O	-3 ± 1	3 ± 1
N=C1C(C=O)C=CCN1O	8 ± 1	77 ± 1
Nc1ncccc1C=O.O	-53 ± 1	94 ± 1

**CC1N(C)[SiH2]CC1(S)S**
CC1C(=S)C[SiH2]N1C.S	15 ± 1	45 ± 1
CC1C(S)=C[SiH2]N1C.S	15 ± 1	57 ± 1
CCN(C)[SiH2]CC(=S)S	6 ± 1	69 ± 1
C[C@@H]1N(C)[SiH2]S[C@]1(C)S	-17 ± 1	69 ± 1
C[SiH2]N(C)C(C)C(=S)S	4 ± 1	72 ± 1
C=CC(S)(S)C[SiH2]NC	16 ± 1	73 ± 1

**FC(F)C1=CC1.[CH2-][S+](C)C**
C[S+](C)CC1(C(F)F)[CH-]C1	-17 ± 1	13 ± 1

**C=C/C(Br)=C1\C(C)CC1(C)C**
C/C=C(/Br)[C@@]12C[C@@H]1CC2(C)C	10 ± 1	60 ± 2
CC/C=C(/Br)C1=CCC1(C)C	5 ± 1	71 ± 1

**C#CC=C=NC.NC1=NOS1**
C/N=C1/C=C=CC2(N)SON12	-8 ± 1	31 ± 1

**C1=C2CC2=NCO1**
C=NC1=C(C=O)C1	-9 ± 1	11 ± 1
C1=N[C@@]23C[C@@H]2[C@@H]3O1	-22 ± 1	52 ± 1
C1C2=C1N1COC21	67 ± 1	71 ± 1

**CSC1=C(N)NN1**
CSC(=N)C(=N)N	-52 ± 1	21 ± 1
CSC1=[NH+][N-]C1N	19 ± 1	48 ± 1
CSC1=C([NH-])[NH2+]N1	35 ± 1	72 ± 1